Isomers, calculated energies in kcal/mol (electronic energies, gas phase; best shapes found)

C/N=C/C1=C(Br)[C@H](C)[C@@H](F)S1 < CC1=C(Br)/C(=C\CN)SC1F < C[C@H]1C(Br)=C([C@@H]2CN2)S[C@@H]1F < C=[NH+][CH-]C1=C(Br)[C@H](C)[C@@H](F)S1 < C/C(=C/F)[C@@H](Br)C(=S)[C@@H]1CN1
0.0, 3.6 ± 0.8, 14.2 ± 0.8, 26.7 ± 0.8, 31.9 ± 0.8

NCCC(=O)CO < CC/C(=C/O)ON < CCC1(ON)CO1 < NOC1(CO)CC1
0.0, 48.7 ± 0.5, 57.4 ± 0.5, 58.2 ± 0.5

CCSC=N < NC1CCS1 < N=CCCS < N/C=C/CS
0.0, 3.2 ± 0.4, 4.8 ± 0.4, 5.1 ± 0.4

CC(=O)C(O)/C(N)=C/F < C/C(O)=C(O)/C(N)=C/F < CC(=O)[C@]1(O)[C@@H](F)[C@H]1N < C=C([O-])C(O)C(=[NH2+])CF
0.0, 12.2 ± 0.6, 14.6 ± 0.7, 34.2 ± 0.7

C/C(Cl)=C1\CCC1=O < CC1(Cl)CC=C1C=O < CC1(Cl)CCC1=C=O < C=C(Cl)CCC#CO
0.0, 7.7 ± 0.6, 8.3 ± 0.6, 34.1 ± 0.6

O=C=CSC=O < [O-]/C=C1\OC=[S+]1 < [CH]SC(=O)C=O < [CH]OC(=S)C=O
0.0, 44.6 ± 0.5, 56.5 ± 0.5, 74.2 ± 0.5